Loss of water, calculated (gas phase, no zero-point energy; products apart; closed-shell steps only)

(barrier, reaction energy; eV)
CC(O)/C=N/CF>>CC=C=NCF.O  3.65 ± 0.02  1.04 ± 0.02
CC(C)CCN(O)C(C)C>>CC1CCN(C(C)C)C1.O  3.06 ± 0.09  -1.24 ± 0.03
CBCC(C)(N)O>>CBCC(C)=N.O  2.27 ± 0.02  0.48 ± 0.02
C[C@@H]1N[C@@]1(O)C=O>>CC1N=C1C=O.O  2.89 ± 0.02  1.20 ± 0.02
CC[SiH](CC)SC(O)(F)S>>CC[SiH](CC)SC(F)=S.O  1.91 ± 0.03  0.32 ± 0.03
O=C=C(O)CCO>>C=CC(O)=C=O.O  3.01 ± 0.01  0.43 ± 0.01
C[C@@H](O)C1=C(CO)O[Si@@H](C)C1>>C=CC1=C(CO)O[SiH](C)C1.O  3.10 ± 0.03  0.46 ± 0.03
O/C=C\CC1CCC[SiH2]1>>C1=C[Si@@H]2CCC[C@@H]2C1.O  3.74 ± 0.03  -0.50 ± 0.03